Isomers by computed energy, kJ/mol (gas phase, electronic energies; best shapes found; machine-learned potential, ±3 kJ/mol)

| isomer | energy |
|---|---|
| CC1=CNCC(S)C(C)=C1 | 0 |
| CC1=CC(C)CNC=C1S | 10 |
| CC1=CC(C)=C(S)CNC1 | 30 |
| CC1=CC(C)CNCC1=S | 30 |
| C=C(C)C/C(C)=C(/S)C=N | 46 |
| C=C(S)C(=C)/C=C(/C)CN | 89 |

---

| isomer | energy |
|---|---|
| CC[C@H]1CC(=N)[C@H](O)C1 | 0 |
| CC[C@@H]1C[C@](N)(C=O)C1 | 65 |
| C=C(CC)C/C(N)=C/O | 73 |